Calculated reaction energies (gas phase, no zero-point energy; relative to separate molecules; products apart, ions in contact; closed-shell steps only)

Start: COC[C@@H]1[C@H](C)[C@H](CS)[C@@H]1C

| product | reaction energy (kcal/mol) | kind |
|---|---|---|
| C/C=C\COC.C/C=C\CS | 21.7 ± 0.8 | retro-[2+2] cycloaddition |


Start: CC(=[OH+])OC(C)O

| product | reaction energy (kcal/mol) | kind |
|---|---|---|
| C/C=[O+]/C(C)=O.O | 14.9 ± 0.3 | loss of water |
| CC(=O)O.CC=[OH+] | 21.6 ± 0.3 | loss of acetic acid |
| C=C(O)OC(C)[OH2+] | 35.6 ± 0.3 |  |


Start: CC#CCNC.CC(C)/C=C/P

| product | reaction energy (kcal/mol) | kind |
|---|---|---|
| CNC/C=C(\C)C(P)C=C(C)C | -34.7 ± 0.8 | addition |
| CNCC#CCC(P)CC(C)C | -20.6 ± 0.8 | addition |


Start: CC1O/C1=C(/[SiH3])Cl

| product | reaction energy (kcal/mol) | kind |
|---|---|---|
| C[C@@H]1C(=O)[C@@]1([SiH3])Cl | -3.4 ± 0.5 | [1,3] shift of a group |
| CCC(=O)C(=[SiH2])Cl | -11.7 ± 0.5 |  |


Start: CN(C)C(C)(F)SCCl

| product | reaction energy (kcal/mol) | kind |
|---|---|---|
| C=C(F)N(C)C.SCCl | 22.9 ± 0.6 |  |
| CC(F)=S.CN(C)CCl | 11.8 ± 0.6 |  |
| CN(C)C(F)CSCCl | 3.5 ± 0.6 |  |


Start: C=C(C)NC=N.N=NC1C=CC1

| product | reaction energy (kcal/mol) | kind |
|---|---|---|
| C/C(C[C@H]1C[C@@H](N=N)C1)=N\C=N | -26.9 ± 0.8 | addition |
| C/C(CNNC1C=CC1)=N\C=N | -8.0 ± 0.8 | addition |
| C/C(C[C@H]1C[C@H](N=N)C1)=N\C=N | -26.9 ± 0.8 | addition |


Start: CC(=N)P.C[C@@H]1NC[C@H]1S

| product | reaction energy (kcal/mol) | kind |
|---|---|---|
| CC=N.C[C@@H]1NC[C@H]1SP | -8.4 ± 0.7 |  |
| C[C@@H]1NC[C@H]1SN[C@@H](C)P | -5.1 ± 0.7 | addition |


Start: COC(=C=N)[C@@H](C)[C@@H](O)CO

| product | reaction energy (kcal/mol) | kind |
|---|---|---|
| C/C=C(\C=N)OC.O=CCO | -0.7 ± 0.8 |  |
| COC(=C=N)/C(C)=C/CO.O | 11.2 ± 0.8 | loss of water |
| CC(=C=C=N)C(O)CO.CO | 22.2 ± 0.8 | loss of methanol |
| CCC(=C=N)OC.O=CCO | 14.7 ± 0.8 |  |